[1,4] hydrogen shift, calculated (gas phase, electronic energies; closed-shell steps only)

(barrier, reaction energy; kcal/mol)
N=CC1(N)C=CNC1=O>>N=CC1([NH3+])C=CN=C1[O-]  54 ± 1  25 ± 1
C=C(C)C[S-]>>C=C([CH2-])CS  36 ± 1  35 ± 1
CN1CC(F)C(=S)C1=C=N[SiH3]>>CN1C[C@H](F)C(=S)[C@H]1C#[N+][SiH2-]  52 ± 1  33 ± 1
CCOC(C)=C=N>>C/C=[O+]/[C-](C)C=N  40 ± 1  23 ± 2
N=C1CC=CN=C1O>>[NH2+]=C1CC=CN=C1[O-]  18 ± 1  16 ± 1
CN1CCC=CC1=O>>[CH2-][N+]1=C(O)C=CCC1  53 ± 1  50 ± 1
NC(=O)C[S-]>>N=C([O-])CS  15 ± 1  14 ± 1
OB(O)C[S-]>>[O-]B(O)CS  9 ± 1  6 ± 1
ON[C]C1=CC1>>ON=C=C1CC1  44 ± 1  -35 ± 1
O=C(O)C[S-]>>O=C([O-])CS  7 ± 1  5 ± 1
CC(=[SH+])CO>>C=C(S)C[OH2+]  37 ± 1  19 ± 1
C/C(Cl)=C/OCC#N>>CC(Cl)/C=[O+]\[CH-]C#N  59 ± 1  37 ± 1